Lowest calculated barriers found (electronic energies, gas phase; products apart; closed-shell steps only)

reaction, reaction energy, barrier (kcal/mol)
C=C(S)[C@](F)(C[C@H](C)O)OCl >> C[C@H]1C[C@](F)(OCl)[C@](C)(S)O1  -16 ± 1  56 ± 1
C=C(S)[C@](F)(C[C@H](C)O)OCl >> CC(=S)[C@](F)(C[C@H](C)O)OCl  -5 ± 1  62 ± 1
C=C(S)[C@](F)(C[C@H](C)O)OCl >> C=C(S)/C(F)=C\C(C)O.OCl  +22 ± 1  65 ± 1
C=C(S)[C@](F)(C[C@H](C)O)OCl >> C=CCC(F)(OCl)C(=C)S.O  +16 ± 1  69 ± 1
C=C(S)[C@](F)(C[C@H](C)O)OCl >> C=C(S)C(C)(F)OCl.CC=O  +12 ± 1  94 ± 1
CC(Br)CCSCC(S)=C=O >> C[C@H](Br)CCSC[C@@H]1SC1=O  -3 ± 1  44 ± 1
CC(Br)CCSCC(S)=C=O >> C[C@H](Br)CCSC[C@H]1SC1=O  -3 ± 1  46 ± 1
CC(Br)CCSCC(S)=C=O >> C=C(S)C=O.CC(Br)CC=S  +18 ± 1  49 ± 1
CC(Br)CCSCC(S)=C=O >> Br.C=CCCSCC(S)=C=O  +24 ± 1  53 ± 1
CC(Br)CCSCC(S)=C=O >> CC(Br)CCSCC(=S)C=O  -4 ± 1  60 ± 2
C=C/C(C)=C(CN)\C(F)=C/C >> CC1=CCC(C)C(F)=C1CN  -21 ± 1  36 ± 1
C=C/C(C)=C(CN)\C(F)=C/C >> C/C=C(/C)C1(/C(F)=C\C)CN1  +13 ± 1  70 ± 1